Calculated reactions, lowest barriers found (electronic energies, gas phase; reactants and products apart; machine-learned potential)

**O=C(S)OC(=O)CF**
1. O=C(S)CF.O=C=O; Ea = 32 ± 1 kcal/mol   ΔE = -16 ± 1 kcal/mol  (loss of carbon dioxide)
2. O=C(O)CF.O=C=S; Ea = 34 ± 1 kcal/mol   ΔE = -16 ± 1 kcal/mol
3. O=C(CF)OC(O)=S; Ea = 36 ± 1 kcal/mol   ΔE = 5 ± 1 kcal/mol  ([1,3] hydrogen shift)
4. O=C(O)S.O=C=CF; Ea = 43 ± 1 kcal/mol   ΔE = 36 ± 1 kcal/mol

---

**O=C(C(F)P)N1NN=C1F**
1. N=N/C(F)=N/C(=O)C(F)P; Ea = 28 ± 1 kcal/mol   ΔE = -22 ± 1 kcal/mol  (ring opening)
2. F.O=C(C=P)N1NN=C1F; Ea = 59 ± 1 kcal/mol   ΔE = 6 ± 1 kcal/mol  (loss of hydrogen fluoride)
3. FC1=NNN1.O=C=C(F)P; Ea = 66 ± 1 kcal/mol   ΔE = 37 ± 1 kcal/mol

---

**CC/N=N\CC(C#CF)CC**
1. C=NN(CC)C(F)=C=CCC; Ea = 33 ± 1 kcal/mol   ΔE = -18 ± 1 kcal/mol  ([3,3] sigmatropic shift)
2. CC.CCC(C#CF)[CH-][N+]#N; Ea = 56 ± 2 kcal/mol   ΔE = 11 ± 1 kcal/mol  (loss of ethane)
3. C/C=C/C#CF.C=NNCC; Ea = 59 ± 1 kcal/mol   ΔE = 15 ± 1 kcal/mol
4. C.C=N/N=C/C(C#CF)CC; Ea = 80 ± 1 kcal/mol   ΔE = 6 ± 1 kcal/mol  (loss of methane)

---

**C/C(O)=C(/C)C(O)C=N**
1. C=C(O)[C@]1(C)[C@H](N)[C@H]1O; Ea = 42 ± 1 kcal/mol   ΔE = 13 ± 1 kcal/mol
2. C=C1[C@H](O)[C@H](N)[C@]1(C)O; Ea = 53 ± 1 kcal/mol   ΔE = 6 ± 1 kcal/mol
3. CC(=O)[C@H](C)[C@@H](O)C=N; Ea = 56 ± 1 kcal/mol   ΔE = -14 ± 1 kcal/mol  ([1,3] hydrogen shift)
4. C=C(O)/C(C)=C(/O)CN; Ea = 64 ± 1 kcal/mol   ΔE = -3 ± 1 kcal/mol
5. C/C(O)=C(C)\C(O)=C/N; Ea = 69 ± 1 kcal/mol   ΔE = -3 ± 1 kcal/mol  ([1,3] hydrogen shift)
6. C[C@H]1C(O)=CN[C@@]1(C)O; Ea = 70 ± 1 kcal/mol   ΔE = -13 ± 1 kcal/mol
7. C=C1[C@H](O)CN[C@]1(C)O; Ea = 71 ± 2 kcal/mol   ΔE = -8 ± 1 kcal/mol

---

**C=C(SC)C(=C)[SiH](C)O**
1. CSC1=C([SiH](C)O)CC1; Ea = 40 ± 1 kcal/mol   ΔE = 4 ± 1 kcal/mol  (ring closure (ring of 4))
2. C=C(/C(C)=[S+]/C)[Si-](C)O; Ea = 56 ± 1 kcal/mol   ΔE = 42 ± 2 kcal/mol  ([1,4] hydrogen shift)
3. C=C(/C(C)=[S+]\C)[Si-](C)O; Ea = 57 ± 1 kcal/mol   ΔE = 45 ± 2 kcal/mol  ([1,4] hydrogen shift)
4. C=CC(=C)SC.C[SiH]=O; Ea = 64 ± 1 kcal/mol   ΔE = 42 ± 1 kcal/mol
5. C.C=C([SiH]=O)C(=C)SC; Ea = 67 ± 1 kcal/mol   ΔE = 39 ± 1 kcal/mol  (loss of methane)
6. C=C(SC)/C(C)=[Si](/C)O; Ea = 67 ± 1 kcal/mol   ΔE = 19 ± 1 kcal/mol  ([1,3] hydrogen shift)
7. C=C(SC)[C@]1(C)C[Si@@H]1O; Ea = 73 ± 2 kcal/mol   ΔE = 21 ± 1 kcal/mol
8. C=[S+][C-](C)C(=C)[SiH](C)O; Ea = 74 ± 2 kcal/mol   ΔE = 28 ± 1 kcal/mol  ([1,4] hydrogen shift)
9. C=C1[C@H](SC)CO[Si@H]1C; Ea = 79 ± 1 kcal/mol   ΔE = 1 ± 1 kcal/mol

---

**S=C(Br)N1[C@H]2CCS[C@H]21**
1. BrC1=N[C@H]2CCS[C@@H]2S1; Ea = 21 ± 1 kcal/mol   ΔE = -17 ± 1 kcal/mol  ([1,3] shift of a group)
2. S/C(Br)=N\C1=CSCC1; Ea = 24 ± 1 kcal/mol   ΔE = -9 ± 1 kcal/mol
3. BrC1=N[C@@H]2SCC[C@@H]2S1; Ea = 39 ± 1 kcal/mol   ΔE = -27 ± 1 kcal/mol  ([1,3] shift of a group)
4. S/C(Br)=N/C1C=CCS1; Ea = 43 ± 1 kcal/mol   ΔE = -8 ± 1 kcal/mol
5. S/C(Br)=N\C1=CCCS1; Ea = 43 ± 2 kcal/mol   ΔE = -8 ± 1 kcal/mol

---

**CC1SC=CS1.CNC([S-])=C=[OH+]**
1. CNC(=S)C(O)C1(C)SC=CS1; Ea = 15 ± 1 kcal/mol   ΔE = -61 ± 1 kcal/mol  (addition)
2. CC1SC=CS1.CNC(=S)C=O; Ea = 33 ± 1 kcal/mol   ΔE = -46 ± 1 kcal/mol  (hydrogen shift, carried by another molecule)

---

**C=NC[C@]1(PF)C[C@@]1(C)Br**
1. C=NC/C(CC(C)Br)=P\F; Ea = 54 ± 2 kcal/mol   ΔE = -11 ± 1 kcal/mol
2. C=NC/C(=P\F)C(C)(C)Br; Ea = 54 ± 2 kcal/mol   ΔE = -13 ± 1 kcal/mol

---

**CCC#CC(=O)CS**
1. CCC#CC1(O)CS1; Ea = 36 ± 1 kcal/mol   ΔE = 11 ± 1 kcal/mol
2. C=S.CCC=C=C=O; Ea = 43 ± 1 kcal/mol   ΔE = 32 ± 1 kcal/mol
3. C#CCC.O=C1CS1; Ea = 55 ± 1 kcal/mol   ΔE = 27 ± 1 kcal/mol
4. CCC1=CC(=O)CS1; Ea = 56 ± 1 kcal/mol   ΔE = -41 ± 1 kcal/mol
5. CC=C=C=C(O)CS; Ea = 60 ± 1 kcal/mol   ΔE = 16 ± 1 kcal/mol  ([1,5] hydrogen shift)
6. CC/C=C1/SCC1=O; Ea = 64 ± 1 kcal/mol   ΔE = -20 ± 1 kcal/mol
7. CCC#C/C(O)=C\S; Ea = 64 ± 1 kcal/mol   ΔE = 7 ± 1 kcal/mol  ([1,3] hydrogen shift)
8. C=S.CCC#CC=O; Ea = 112 ± 1 kcal/mol   ΔE = 32 ± 1 kcal/mol

---

**C=C(C=O)[C@H]1O[C@H]1F**
1. O=CC1=CC(F)OC1; Ea = 47 ± 2 kcal/mol   ΔE = -22 ± 1 kcal/mol  ([1,3] shift of a group)
2. C=C(C=O)CC(=O)F; Ea = 50 ± 2 kcal/mol   ΔE = -36 ± 1 kcal/mol
3. O=C/C=C(/C=O)CF; Ea = 56 ± 1 kcal/mol   ΔE = -14 ± 1 kcal/mol
4. C=C(C=O)C(=O)CF; Ea = 66 ± 1 kcal/mol   ΔE = -16 ± 1 kcal/mol

---

**CCNC(C)C(F)=S**
1. C/C=C(\F)S.CC=N; Ea = 51 ± 1 kcal/mol   ΔE = 23 ± 1 kcal/mol
2. C[C@H]1NCC[C@@]1(F)S; Ea = 66 ± 1 kcal/mol   ΔE = -10 ± 1 kcal/mol
3. CCNC(C)=C=S.F; Ea = 68 ± 1 kcal/mol   ΔE = 21 ± 1 kcal/mol  (loss of hydrogen fluoride)
4. C=CC(F)=S.CCN; Ea = 68 ± 1 kcal/mol   ΔE = 19 ± 1 kcal/mol
5. C[C@H]1N[C@@H](C)[C@]1(F)S; Ea = 74 ± 1 kcal/mol   ΔE = 7 ± 1 kcal/mol

---

**C=C[C@](S)([C@@H](C)N)[C@H](N)NP**
1. C/C=C(\S)C(N)NP.CC=N; Ea = 45 ± 1 kcal/mol   ΔE = 12 ± 1 kcal/mol
2. C=C[C@@](S)(C=N)[C@@H](C)N.NP; Ea = 66 ± 1 kcal/mol   ΔE = 16 ± 1 kcal/mol